Loss of acetylene, calculated (gas phase, electronic energies; products apart; closed-shell steps only; machine-learned potential)

reaction energy, barrier in kJ/mol
C=CC1C=CCC=C1 | C#C.C1=CCCC=C1 | +161 ± 1 | 307 ± 2
C=COCCC#CC(C)=O | C#C.CC(=O)C#CCCO | +140 ± 2 | 348 ± 2
C#CC(N)(CCC)NO | C#C.CCCC(=N)NO | +50 ± 3 | 260 ± 3
C#C[C@@H]1C=C[C@@H](Br)C=C1 | Brc1ccccc1.C#C | -32 ± 3 | 214 ± 3
C=CC/N=C(/CF)CC#N | C#C.C=NC(CF)CC#N | +159 ± 3 | 292 ± 3
C=CCC(=C)SN | C#C.C=C(C)SN | +154 ± 2 | 291 ± 2